Calculated reactions, lowest barriers found (gas phase, no zero-point energy; products apart; closed-shell steps only; machine-learned potential, ±0.6 kcal/mol)

reaction, reaction energy, barrier (kcal/mol)
CC(C)C(C)([SiH3])NN>>C/C(=N/[SiH3])C(C)C.N  -28.9  53.9
CC(C)C(C)([SiH3])NN>>CC(C)C(C)([SiH2-])[NH2+]N  43.4  55.6
CC(C)C(C)([SiH3])NN>>C=C([SiH3])C(C)C.NN  17.8  71.1
CC(C)C(C)([SiH3])NN>>C=CC.C[C-]([SiH3])[NH2+]N  73.2  80.7
CC(C)C(C)([SiH3])NN>>C/C([SiH3])=N\N.CCC  6.2  97.8